Reactions found by calculation (gas phase, no zero-point energy; reactants and products apart; ±3 kJ/mol)

COC(=O)[CH:1]=[NH:2].Oc1c[cH:3]cc[cH:4]1 → COC(=O)[C@H:1]1[NH:2][C@@H:4]2C=C[C@H:3]1C=C2O ([4+2] cycloaddition): formed C1-C3, N2-C4; Ea = 142 kJ/mol   reaction energy 55 kJ/mol

COC(=O)C=[NH:1].O[c:2]1cc[cH:3]cc1 → COC(=O)/C=[N:1]\[C:2]1(O)C=C[CH2:3]C=C1 (addition): broken N1-H4; formed N1-C2, H4-C3; Ea = 301 kJ/mol   reaction energy 83 kJ/mol

OB(O)[CH:1]=[NH:2].c1c[cH:4]o[cH:3]1 → OB(O)[C@H:1]1[NH:2][C@@H:3]2C=C[C@H:4]1O2 ([4+2] cycloaddition): formed C1-C4, N2-C3; Ea = 116 kJ/mol   reaction energy -4 kJ/mol

N=[CH:1]B(O)O.c1c[cH:3]o[cH:2]1 → N=[C:1](B(O)O)[CH:2]1C=C[CH2:3]O1 (addition): broken C1-H4; formed C1-C2, H4-C3; Ea = 254 kJ/mol   reaction energy -39 kJ/mol

N=[CH:1]B(O)O.c1c[cH:2][cH:3]o1 → N=[C:1](B(O)O)[CH:3]1OC=C[CH2:2]1 (addition): broken C1-H4; formed C1-C3, H4-C2; Ea = 255 kJ/mol   reaction energy -42 kJ/mol

CC(C)CC(N[PH2:2])=[CH2:1] → CC(C)C/C(=[NH+]/[PH-:2])[CH3:1] ([1,4] hydrogen shift): broken P2-H3; formed C1-H3; Ea = 147 kJ/mol   reaction energy 54 kJ/mol

CC(C)CC(=[CH2:1])[NH:2][PH2:3] → CC(C)CC([CH2:1][PH2:3])=[NH:2] ([1,3] shift of a group): broken N2-P3; formed C1-P3; Ea = 194 kJ/mol   reaction energy 4 kJ/mol

C[CH:3]([CH2:2]C(NP)=[CH2:1])[CH3:4] → C[CH:3]=[CH2:4].PNC([CH3:1])=[CH2:2] (loss of propene): broken C2-C3, C4-H5; formed C1-H5; Ea = 261 kJ/mol   reaction energy 116 kJ/mol

CC(C)CC(=[CH2:1])[NH:2]P → CC(C)C/C([CH3:1])=[N:2]\P ([1,3] hydrogen shift): broken N2-H3; formed C1-H3; Ea = 269 kJ/mol   reaction energy -1 kJ/mol

C=C([CH2:1]C(C)C)[NH:2]P → C=C([CH-:1]C(C)C)[NH2+:2]P ([1,3] hydrogen shift): broken C1-H3; formed N2-H3; Ea = 341 kJ/mol   reaction energy 278 kJ/mol

C=[C:1]([CH2:2]C(C)C)[NH:3]P → C=[C:1]=[N:3]P.CC(C)[CH3:2] (fragmentation): broken C1-C2, N3-H4; formed C2-H4; Ea = 438 kJ/mol   reaction energy 134 kJ/mol